Lowest calculated barriers found (gas phase, no zero-point energy; products apart; closed-shell steps only; ±0.8 kcal/mol)

Reactant: O=C(CO)Cc1ccc(Cl)cc1
Product: C=O.Cc1ccc(Cl)cc1.[C-]#[O+]
Barrier: 72.1 kcal/mol
Reaction energy: 25.2 kcal/mol

Reactant: O=C(CO)Cc1ccc(Cl)cc1
Product: O=C1COC2(C=CC(Cl)=CC2)C1
Barrier: 72.4 kcal/mol
Reaction energy: 25.2 kcal/mol

Reactant: O=C(CO)Cc1ccc(Cl)cc1
Product: O=C1CO[C@H]2C=C(Cl)C=C[C@@H]2C1
Barrier: 83.0 kcal/mol
Reaction energy: 26.9 kcal/mol

Reactant: O=C(CO)Cc1ccc(Cl)cc1
Product: O=C(/C=C1/C=CC(Cl)=CC1)CO
Barrier: 90.0 kcal/mol
Reaction energy: 25.2 kcal/mol

Reactant: O=C(CO)Cc1ccc(Cl)cc1
Product: C=O.O=CCc1ccc(Cl)cc1
Barrier: 107.2 kcal/mol
Reaction energy: 26.6 kcal/mol